Lowest calculated barriers found (electronic energies, gas phase; products apart; closed-shell steps only)

From CO/C(=C\C=C\N)CO

| product | barrier (kcal/mol) | reaction energy (kcal/mol) | kind |
|---|---|---|---|
| CC(N)/C=C\C(=O)CO | 47.5 ± 2.1 | -19.7 ± 0.6 | [1,5] shift of a group |
| NC/C=C\C1(CO)CO1 | 63.6 ± 2.1 | 10.9 ± 0.6 |  |
| CO/C(=C\CC=N)CO | 65.7 ± 0.6 | 2.1 ± 0.6 | [1,3] hydrogen shift |
| C=O.CO/C=C\C=C\N | 77.2 ± 0.6 | 19.8 ± 0.6 | loss of formaldehyde |
| COC1(/C=C/CN)CO1 | 84.1 ± 0.6 | 15.2 ± 0.6 |  |

---

From CON/C(OC)=C(N)/C=N/O

| product | barrier (kcal/mol) | reaction energy (kcal/mol) | kind |
|---|---|---|---|
| CON/C(OC)=C(\N)C#N.O | 66.3 ± 0.8 | -27.9 ± 0.8 | loss of water |